Loss of water, calculated barrier and reaction energy (electronic energies, gas phase; products apart; closed-shell steps only; ±0.6 kcal/mol)

barrier, reaction energy in kcal/mol
- O=C(O)CC(O)(O)CCO → O.O=C(O)CC(=O)CCO: 44, 13
- CC(O)(O)C=O → CC(=O)C=O.O: 45, 11
- CC#CCC(O)(O)c1ccc(C#N)cc1 → CC#CCC(=O)c1ccc(C#N)cc1.O: 48, 9
- CC(=O)OCC(O)(O)c1ccc(F)cc1 → CC(=O)OCC(=O)c1ccc(F)cc1.O: 48, 9
- CC(=O)OCC(O)(O)Cl → CC(=O)OCC(=O)Cl.O: 48, 7
- CC(=O)C(O)(O)CF → CC(=O)C(=O)CF.O: 48, 14
- C[C@H]([C@H](N)O)[C@@H](N)O → C[C@@H](C=N)[C@H](N)O.O: 52, 12
- COCC(O)(O)C(C)(C)C → CO/C=C(\O)C(C)(C)C.O: 63, 16
- C=CN/C(O)=C1/CCCCO1 → C=CN=C=C1CCCCO1.O: 66, 28
- CS(=O)CC(O)(O)CO → CS(=O)/C=C(/O)CO.O: 66, 25
- CCC(C#CF)C(C)(C)O → C=C(C)C(C#CF)CC.O: 70, 17
- CO/C(C)=C(/O)C(C)O → C=C/C(O)=C(/C)OC.O: 72, 13
- OC(O)(Cc1ccc(Cl)cc1)C(F)F → O.O/C(=C\c1ccc(Cl)cc1)C(F)F: 73, 18
- C=CCCC(O)(O)OC(F)(F)F → C=CC/C=C(\O)OC(F)(F)F.O: 77, 23
- CC(=O)NCC(O)(O)F → CC(=O)N/C=C(/O)F.O: 80, 35